Computed reactions, easiest found (gas phase, no zero-point energy; reactants and products apart; closed-shell steps only)

NC(F)(Cl)CO
→ Cl.N=C(F)CO: ΔE = +10.5 ± 0.4 kcal/mol   Ea = 22.2 ± 0.4 kcal/mol  (loss of hydrogen chloride)
→ F.N=C(Cl)CO: ΔE = +9.6 ± 0.4 kcal/mol   Ea = 32.3 ± 0.4 kcal/mol  (loss of hydrogen fluoride)
→ NC(O)(F)CCl: ΔE = -10.1 ± 0.4 kcal/mol   Ea = 52.9 ± 0.4 kcal/mol
→ N[C@H](F)[C@H](O)Cl: ΔE = -4.1 ± 0.4 kcal/mol   Ea = 61.6 ± 0.4 kcal/mol

C1NNCON1.CC(=O)C(=N)Cl
→ CC(O)(C(=N)Cl)N1CNNCO1: ΔE = -12.7 ± 0.8 kcal/mol   Ea = 27.9 ± 0.8 kcal/mol  (addition)
→ CC(O)(C(=N)Cl)N1CONCN1: ΔE = -5.9 ± 0.8 kcal/mol   Ea = 38.2 ± 0.9 kcal/mol  (addition)
→ C.N=C(Cl)C(=O)N1CONCN1: ΔE = -8.9 ± 0.8 kcal/mol   Ea = 78.7 ± 0.8 kcal/mol

N[C@H]1N[C@@H]1Br
→ N=CC(N)Br: ΔE = -19.9 ± 0.4 kcal/mol   Ea = 22.4 ± 0.3 kcal/mol
→ N/C=[NH+]/[CH-]Br: ΔE = +26.0 ± 0.3 kcal/mol   Ea = 36.0 ± 0.4 kcal/mol  (ring opening)
→ Br.NC1C=N1: ΔE = +25.1 ± 0.5 kcal/mol   Ea = 43.3 ± 0.4 kcal/mol  (loss of hydrogen bromide)
→ BrC1C=N1.N: ΔE = +25.1 ± 0.3 kcal/mol   Ea = 54.3 ± 0.3 kcal/mol  (loss of ammonia)

CP(C)[C@H]1N[C@@H]1C#N
→ CP(C)C1[NH2+][C-]1C#N: ΔE = +40.9 ± 0.6 kcal/mol   Ea = 62.4 ± 0.6 kcal/mol  ([1,2] hydrogen shift)
→ CP(C)CC(=N)C#N: ΔE = -16.9 ± 0.6 kcal/mol   Ea = 66.2 ± 2.1 kcal/mol
→ CP(C)/C=N/CC#N: ΔE = -10.2 ± 0.6 kcal/mol   Ea = 72.8 ± 0.6 kcal/mol
→ CP(C)C1C=N1.[C-]#[NH+]: ΔE = +51.7 ± 0.6 kcal/mol   Ea = 83.9 ± 0.6 kcal/mol

CO[C@H]1N[C@@H]1CCO
→ CO/C=[NH+]/[CH-]CCO: ΔE = +29.7 ± 0.6 kcal/mol   Ea = 47.5 ± 0.6 kcal/mol  (ring opening)
→ CO/C=N/CCCO: ΔE = -21.1 ± 0.6 kcal/mol   Ea = 67.6 ± 0.6 kcal/mol
→ CO.OCCC1C=N1: ΔE = +29.4 ± 0.6 kcal/mol   Ea = 67.8 ± 0.6 kcal/mol  (loss of methanol)
→ CO[C@H]1OCC[C@H]1N: ΔE = -24.8 ± 0.6 kcal/mol   Ea = 68.3 ± 0.6 kcal/mol
→ C=C[C@H]1N[C@@H]1OC.O: ΔE = +13.8 ± 0.6 kcal/mol   Ea = 72.5 ± 0.6 kcal/mol  (loss of water)
→ COC/N=C/CCO: ΔE = -7.9 ± 0.6 kcal/mol   Ea = 74.8 ± 0.6 kcal/mol
→ C=O.CO[C@H]1N[C@@H]1C: ΔE = +20.2 ± 0.6 kcal/mol   Ea = 95.4 ± 0.6 kcal/mol  (loss of formaldehyde)

CC(C)(C)[C@H]1N[C@H]1N
→ CC(C)(C)C(N)C=N: ΔE = -14.5 ± 0.6 kcal/mol   Ea = 45.7 ± 0.6 kcal/mol
→ CC(C)(C)C(=N)CN: ΔE = -16.9 ± 0.6 kcal/mol   Ea = 56.7 ± 0.6 kcal/mol
→ CC(C)(C)C1C=N1.N: ΔE = +23.0 ± 0.6 kcal/mol   Ea = 61.4 ± 0.6 kcal/mol  (loss of ammonia)
→ CC(C)(C)CNC=N: ΔE = -20.8 ± 0.6 kcal/mol   Ea = 87.2 ± 0.6 kcal/mol